Lowest calculated barriers found (gas phase, no zero-point energy; reactants and products apart; closed-shell steps only; machine-learned potential)

Reactions of C=CC[C+]1CCCC1
  [CH2+]C=C1CCCCC1   activation energy 34.0 ± 0.3 kcal/mol, energy change -10.0 ± 0.3 kcal/mol
  C=CCC1C[CH+]CC1   activation energy 34.3 ± 0.3 kcal/mol, energy change 16.1 ± 0.3 kcal/mol  (hydrogen shift)
  C=C1[CH+]CCCCC1   activation energy 48.0 ± 0.3 kcal/mol, energy change -1.1 ± 0.3 kcal/mol

Reactions of C=C(/N=C\C)[Si](C)(N)CN
  C=C/N=C(\C)[Si](C)(N)CN   activation energy 43.6 ± 0.7 kcal/mol, energy change 2.8 ± 0.7 kcal/mol  ([1,5] hydrogen shift)
  C/C=N\[C@]1(C)C[Si@]1(N)CN   activation energy 74.9 ± 0.7 kcal/mol, energy change 24.9 ± 0.7 kcal/mol

Reactions of CC(C)C(N)F.O=CS
  CC(C)C(N)SC=O.F   activation energy 22.1 ± 0.7 kcal/mol, energy change -5.7 ± 0.6 kcal/mol
  CC(C)C(F)NC=O.S   activation energy 33.7 ± 0.6 kcal/mol, energy change -8.2 ± 0.6 kcal/mol
  CC(C)[C@H](F)N[C@H](O)S   activation energy 37.2 ± 0.7 kcal/mol, energy change -3.7 ± 0.6 kcal/mol  (addition)

Reactions of C[C@H]1SC(=O)[C@H](N)OC1=O
  CC(SC(=O)C=N)C(=O)O   activation energy 32.4 ± 0.7 kcal/mol, energy change 3.1 ± 0.7 kcal/mol
  CC(C=O)SC(=O)C(N)=O   activation energy 57.8 ± 0.7 kcal/mol, energy change -0.9 ± 0.7 kcal/mol
  C=CC(=O)OC(N)C(O)=S   activation energy 60.1 ± 0.7 kcal/mol, energy change 14.8 ± 0.7 kcal/mol
  C[C@H]1S[C@]2(O)N[C@@H]2OC1=O   activation energy 67.0 ± 0.7 kcal/mol, energy change 29.6 ± 0.7 kcal/mol
  CC1=C(O)OC(N)C(=O)S1   activation energy 67.4 ± 0.7 kcal/mol, energy change 15.4 ± 0.7 kcal/mol  ([1,3] hydrogen shift)
  CC(=S)C(=O)OC(N)C=O   activation energy 71.9 ± 0.7 kcal/mol, energy change 22.0 ± 0.7 kcal/mol
  CC1SC(O)=C(N)OC1=O   activation energy 74.6 ± 0.7 kcal/mol, energy change 11.9 ± 0.7 kcal/mol  ([1,3] hydrogen shift)

Reactions of CN[C@H](C)OC#C[C@@H](O)CO
  C/C=N/C.OC#CC(O)CO   activation energy 23.9 ± 0.8 kcal/mol, energy change 16.8 ± 0.8 kcal/mol
  C=CNC.O=C=CC(O)CO   activation energy 24.8 ± 0.8 kcal/mol, energy change -10.9 ± 0.8 kcal/mol
  C#COC(C)NC.O=CCO   activation energy 72.8 ± 0.8 kcal/mol, energy change 16.2 ± 0.8 kcal/mol
  CN[C@H](C)OC=C1[C@@H](O)[C@@H]1O   activation energy 77.5 ± 2.1 kcal/mol, energy change 5.2 ± 0.8 kcal/mol
  C#COC(C)NC.O/C=C/O   activation energy 101.2 ± 0.8 kcal/mol, energy change 28.0 ± 0.8 kcal/mol

Reactions of CCC(C)C(C)(C)CSN
  C=C(C)C(C)CC.CSN   activation energy 109.3 ± 0.7 kcal/mol, energy change 19.7 ± 0.7 kcal/mol
  C=CCC.CC(C)CSN   activation energy 109.7 ± 0.8 kcal/mol, energy change 21.8 ± 0.7 kcal/mol